Retro-[4+2] cycloaddition, calculated barrier and reaction energy (gas phase, electronic energies; products apart; closed-shell steps only; from a machine-learned potential)

barrier, reaction energy in kJ/mol
OC1=C(O)NOCN1 | C=O.N=C(O)C(=N)O | 39 ± 2 | -153 ± 3
NN1C=C=COC1 | C#C/C=N/N.C=O | 97 ± 2 | -29 ± 2
N=C=C1N=C=NCS1 | C=S.N#CN=C=C=N | 113 ± 2 | +112 ± 2
C=C(CS)C1=C=NCC(F)O1 | C=C(CS)C(=O)C#N.C=CF | 118 ± 3 | -97 ± 3
N=C=C1N=C=NCS1 | C=NC#N.N=C=C=S | 119 ± 2 | +55 ± 9
CC1=C(F)N(N)CSC1 | C=C(C)/C(F)=N/N.C=S | 148 ± 3 | +95 ± 3
C=C=C1OC(=C)N=C(O)O1 | C=C=C=O.C=C=NC(=O)O | 171 ± 3 | +78 ± 3
CC1=C(S)COCN1 | C=C(S)C(C)=N.C=O | 176 ± 3 | +100 ± 2
S=C1CNC=C(Cl)O1 | C=C=S.N=CC(=O)Cl | 235 ± 9 | +79 ± 2
C=C1CC(C)=C(CN)CS1 | C=C(C)C(=C)CN.C=C=S | 237 ± 3 | +176 ± 3
CC1=NOCOC1=O | C=O.CC(=C=O)N=O | 266 ± 2 | +224 ± 2
C=C1C=CSCC1 | C=C.C=C=CC=S | 307 ± 2 | +248 ± 2